Substituent effects on [R]NC(C)=O with formic acid (addition), calculated (gas phase, no zero-point energy; relative to separate molecules; closed-shell steps only; lowest routes found; from a machine-learned potential, ±3 kJ/mol)

R = amino: CC(=O)NN.O=CO → C/C(=N/N)OC(O)O

R,barrier relative to R = H / kJ/mol,reaction energy / kJ/mol
H,0,37
fluoro,36,15
amino,88,54
4-pyridyl,93,70
propargyl,104,68
ethyl,122,76
(R = H: 84 kJ/mol)